Ring closure (ring of 4), calculated (gas phase, no zero-point energy; closed-shell steps only; from a machine-learned potential, ±2 kJ/mol)

barrier, reaction energy in kJ/mol
CC(=C=CO)C=C=N | CC1=CC(=N)/C1=C/O | 104 | -67
CC(Cl)O/C(F)=C/C=S | C[C@H](Cl)O[C@]1(F)C=CS1 | 126 | 34
C=N/C(=C/N)NO | NC1CN=C1NO | 137 | 16
N/C(O)=C\C=C=O | NC1(O)C=CC1=O | 150 | 27
C=C(Br)C1=NSCC1 | BrC1=C2CCSN2C1 | 197 | 132
N#C/C([O-])=C/CF | [O-]C1=C=NC1CF | 306 | 268